Addition, calculated barrier (electronic energies, gas phase; relative to separate molecules; closed-shell steps only; from a machine-learned potential)

(barrier; kJ/mol)
BC.C#CCC(C)Br | CB/C=C/CC(C)Br | -7 ± 2
CNC(C)CS.NC(S)=C=C=S | CN[C@H](C)CS[C@](N)(S)C=C=S | 142 ± 4
C=CO.O=CCCBr | C=COC(O)CCBr | 142 ± 2
C#[N+][O-].CC(Br)C#N | CC(Br)(C#N)/C=N\O | 203 ± 2
C#N.OCCCCBr | N=COCCCCBr | 223 ± 2
C=CC(=C)C.CCBr | CC(C)=CCCCBr | 226 ± 9
C#CC(C)Br.C=COC | C#C[C@](C)(Br)[C@@H](C)OC | 287 ± 9
C=CC(=C)C.CC(Br)CO | C/C=C(\C)COCC(C)Br | 302 ± 3
CC#CCCBr.CC(=O)O | CC#CCC(Br)C(C)(O)O | 341 ± 3
C=CC=C.CSCCBr | C=CCCCSCCBr | 353 ± 3